Loss of hydrogen bromide, calculated (gas phase, electronic energies; products apart; closed-shell steps only)

reaction energy, barrier in kcal/mol
CC[C@](N)(Br)O[C@H](C)Cl → Br.C/C=C(\N)OC(C)Cl: +21.4 ± 0.7, 21.4 ± 0.6
CC1=NC(=[SH+])C[BH-]1Br → Br.CC1=NC(=S)CB1: +28.2 ± 0.6, 27.2 ± 0.6
O=N[C@](O)(Br)[C@H](O)CO → Br.O=NC(=O)C(O)CO: +16.6 ± 2.1, 36.0 ± 0.6
O[C@H]1C[SiH2][C@@H](SBr)C1 → Br.OC1C[SiH2]C(=S)C1: +19.9 ± 0.6, 55.5 ± 2.1
CC(N)(Br)C(=O)Br → Br.CC1(Br)NC1=O: +43.7 ± 0.6, 60.8 ± 0.5
N=N[C@]1(Br)C[C@@H]1Cl → Br.N=NC1=CC1Cl: +44.1 ± 0.5, 61.2 ± 0.6